Computed activation energies (electronic energies, gas phase; relative to separate molecules; closed-shell steps only; ±0.7 kcal/mol)

Reactions of C=C(C(C)CC)N(O)CC
1. C/C=C(\C)N(O)CC.C=C; barrier 62 kcal/mol  (loss of ethylene)
2. C=C(/N=C\C)C(C)CC.O; barrier 64 kcal/mol  (loss of water)
3. C=C(N=O)C(C)CC.CC; barrier 106 kcal/mol  (loss of ethane)

Reactions of CC1=C(N)C1N.NC1C=C(O)C1
1. C[C@]1([C@@H]2[C@@H](N)C[C@H]2O)C(=N)[C@H]1N; barrier 41 kcal/mol  (addition)

Reactions of C=C=C(C=C)N(C)OC=C
1. C=C/C(=N/C)C(=C)CC=O; barrier 17 kcal/mol  ([3,3] sigmatropic shift)
2. C=C/C(=N\C)C(=C)CC=O; barrier 23 kcal/mol  ([3,3] sigmatropic shift)
3. C=C=O.C=CC(C=C)=NC; barrier 30 kcal/mol  (loss of ketene)